Computed reactions and barriers (gas phase, electronic energies; reactants and products apart; closed-shell steps only)

reactant: Fc1c[o:3][s:2]c1=[O:1]
product: F/C(C=[O:3])=C1\[O:1][S:2]1
bonds: broken S2-O3; formed O1-S2
reaction energy: 182 ± 2 kJ/mol
barrier: 191 ± 2 kJ/mol

reactant: O=[c:1]1c(F)co[s:2]1
product: O=[C:1]=C(F)/C=[O+]\[S-:2]
bonds: broken C1-S2
reaction energy: 275 ± 2 kJ/mol
barrier: 303 ± 2 kJ/mol

reactant: O=[c:1]1[s:2]o[cH:3][c:4]1[F:5]
product: [O-]/[C:1](=[C:4]1\[S+:2]2O[CH:3]21)[F:5]
bonds: broken C1-S2, C4-F5; formed C1-F5, S2-C3, S2-C4
reaction energy: 35 ± 2 kJ/mol
barrier: 333 ± 2 kJ/mol

reactant: F[c:4]1c[o:3][s:2]c1=[O:1]
product: F[C:4]1(C=[O:3])C(=[S:2])[O:1]1
bonds: broken S2-O3; formed O1-C4
reaction energy: 89 ± 2 kJ/mol
barrier: 403 ± 9 kJ/mol

---

reactant: C/[C:1](SS)=C(O)\C=C/[OH:2]
product: C[CH:1](SS)/C(O)=C\C=[O:2]
bonds: broken O2-H3; formed C1-H3
reaction energy: 1 ± 3 kJ/mol
barrier: 124 ± 3 kJ/mol

---

reactant: CC(CS)[CH:2]=[NH:3].N=C[SiH2:1]CBr
product: C[C@@H](CS)[CH2:2][NH:3][Si@@H:1](C=N)CBr
bonds: broken Si1-H4; formed Si1-N3, H4-C2
reaction energy: -164 ± 3 kJ/mol
barrier: 171 ± 3 kJ/mol

reactant: CC(CS)[CH:2]=[NH:3].N=C[SiH2:1]CBr
product: C[C@@H](CS)[C@@H:2]([Si@@H:1](C=N)CBr)[NH2:3]
bonds: broken Si1-H4; formed Si1-C2, H4-N3
reaction energy: -88 ± 3 kJ/mol
barrier: 194 ± 3 kJ/mol

reactant: BrC[SiH2][CH:2]=[NH:1].CC(C=N)C[SH:3]
product: CC(C=N)C[S:3][NH:1][CH2:2][SiH2]CBr
bonds: broken S3-H4; formed N1-S3, C2-H4
reaction energy: -51 ± 3 kJ/mol
barrier: 288 ± 3 kJ/mol

---

reactant: C[C@@H]1N(S)[CH:1]=C2C[C@:2]21[O:3]C#[N:4]
product: C[C@@H]1N(S)[C@H:1]([N:4]=C=[O:3])C2=[C:2]1C2
bonds: broken C2-O3; formed C1-N4
reaction energy: -54 ± 3 kJ/mol
barrier: 109 ± 3 kJ/mol

reactant: C[C@@H]1N(S)C=[C:1]2C[C@@:2]12[O:3][C:4]#N
product: CC1N(S)C=[C:1]([C:4]#N)C[C:2]1=[O:3]
bonds: broken C1-C2, O3-C4; formed C1-C4
reaction energy: -325 ± 3 kJ/mol
barrier: 127 ± 3 kJ/mol

---

reactant: CC[C@H:1]1[S:2]C=C[C@@H:3](C)[C@@:4]1(C)F
product: C/[CH:3]=C/C=[S:2].CC/[CH:1]=[C:4](/C)F
bonds: broken C1-S2, C3-C4
reaction energy: 154 ± 3 kJ/mol
barrier: 236 ± 3 kJ/mol

reactant: C[C@H]1[C@@](C)(F)[C@@H:2]([CH2:1]C)[S:3]C=[CH:4]1
product: C[C@@H]([C@@](C)(F)/[CH:2]=[CH:1]/C)[CH2:4]C=[S:3]
bonds: broken C1-H5, C2-S3; formed C4-H5
reaction energy: 79 ± 3 kJ/mol
barrier: 239 ± 3 kJ/mol

reactant: CC[C@H]1SC=C[C@@H](C)[C@@:1]1([CH3:2])[F:3]
product: CC[C@H]1SC=C[C@@H](C)[C:1]1=[CH2:2].[FH:3]
bonds: broken C1-F3, C2-H4; formed F3-H4
reaction energy: 63 ± 3 kJ/mol
barrier: 244 ± 3 kJ/mol

---

reactant: C/C(=N/[N+:1]#[N:2])O[BH2-:3]C
product: CC1=N[NH+:1]=[N:2][BH-:3](C)O1
bonds: broken B3-H4; formed N1-H4, N2-B3
reaction energy: -140 ± 2 kJ/mol
barrier: 60 ± 2 kJ/mol

---

reactant: BrCN[OH:3].CS[N:1]=[C:2]=S
product: CS[NH:1][C:2](=S)[O:3]NCBr
bonds: broken O3-H4; formed N1-H4, C2-O3
reaction energy: -58 ± 3 kJ/mol
barrier: 160 ± 3 kJ/mol

reactant: C[S:1][N:2]=C=S.O[NH:3]CBr
product: C[S:1][N:3](O)CBr.S=C=[NH:2]
bonds: broken S1-N2, N3-H4; formed S1-N3, N2-H4
reaction energy: -13 ± 3 kJ/mol
barrier: 206 ± 9 kJ/mol

---

reactant: C1=P([OH:3])=C1.CC1([C:1]#[N:2])CC1
product: CC1([C:1](=[NH:2])[O:3]P2=CC=2)CC1
bonds: broken O3-H4; formed C1-O3, N2-H4
reaction energy: -27 ± 3 kJ/mol
barrier: 203 ± 3 kJ/mol

reactant: C[C:1]1(C#[N:2])C[CH2:3]1.OP1=[CH:4][CH:5]=1
product: C[C:1]1=C=[N:2][C@H:5]2P(O)[C@H:4]2[CH2:3]C1
bonds: broken C1-C3; formed N2-C5, C3-C4
reaction energy: -47 ± 3 kJ/mol
barrier: 263 ± 3 kJ/mol

reactant: CC1([C:1]#[N:2])CC1.OP1=C[CH:3]=1
product: CC1([C:1](=[NH:2])[C:3]2=P(O)=C2)CC1
bonds: broken C3-H4; formed C1-C3, N2-H4
reaction energy: -44 ± 3 kJ/mol
barrier: 346 ± 3 kJ/mol